Calculated reaction energies (gas phase, no zero-point energy; reactants and products apart; closed-shell steps only; machine-learned potential)

C=C1C(C)C(=[O:4])[CH2:3][O:2]N=[CH:1]1>>C=C1[C@@H](C)C(=[CH2:3])[O:4][C@@H:1]1N=[O:2]
broken O2-C3; formed C1-O4
reaction energy 21.0 ± 0.7 kcal/mol

C=C1C=[N:1]O[CH2:2]C(=O)C1C>>C=C1C=[NH+:1]O[CH:2]=C([O-])C1C
broken C2-H3; formed N1-H3
reaction energy 49.7 ± 0.7 kcal/mol

CC1C(=O)[CH2:3][O:2]N=CC1=[CH2:1]>>CC1C(=O)[CH2:3][CH2:1]/C1=C\N=[O:2]
broken O2-C3; formed C1-C3
reaction energy -1.0 ± 0.7 kcal/mol

C=C1C=NO[CH2:1]C(=[O:2])C1C>>C=C1C=NO[CH:1]=C([OH:2])C1C
broken C1-H3; formed O2-H3
reaction energy 16.2 ± 0.7 kcal/mol

C=C1C(C)C(=O)CO[N:2]=[CH:1]1>>C=C1C(C)C(=O)CO[NH:2][C:1]1
broken C1-H3; formed N2-H3
reaction energy 32.2 ± 0.7 kcal/mol

C=C1C=NOC[C:1](=O)[CH:2]1[CH3:3]>>C=C(/C=N\OC[CH:1]=O)[CH:2]=[CH2:3]
broken C1-C2, C3-H4; formed C1-H4
reaction energy 21.0 ± 0.7 kcal/mol

CO[C@H]1CO[C@:1]1([CH3:2])[F:3]>>COC1CO[C:1]1=[CH2:2].[FH:3]
broken C1-F3, C2-H4; formed F3-H4
reaction energy 23.2 ± 0.6 kcal/mol

CO[C@H:1]1CO[C@:2]1(C)[F:3]>>CO[C:1]1=[C:2](C)OC1.[FH:3]
broken C1-H4, C2-F3; formed F3-H4
reaction energy 28.6 ± 0.6 kcal/mol

CO[C@H:1]1[CH2:2][O:3][C@:4]1(C)F>>CO[CH:1]=[CH2:2].C[C:4](F)=[O:3]
broken C1-C4, C2-O3
reaction energy -6.8 ± 0.6 kcal/mol

CO[C@H]1C[O:1][C@@:2]1(F)[CH3:3]>>COC(C[OH:1])[C:2](F)=[CH2:3]
broken O1-C2, C3-H4; formed O1-H4
reaction energy 2.2 ± 0.6 kcal/mol

CO[C@H:1]1[CH2:2][O:3][C@:4]1(C)F>>CO/[CH:1]=[C:4](\C)F.[CH2:2]=[O:3]
broken C1-C2, O3-C4
reaction energy 23.3 ± 0.6 kcal/mol

CO[C@H]1[CH2:1][O:2][C@:3]1(C)[F:4]>>COC([CH2:1][F:4])[C:3](C)=[O:2]
broken C1-O2, C3-F4; formed C1-F4
reaction energy -10.2 ± 0.6 kcal/mol

C1=NSC[NH:1]C1.CC(=N)[C:2](C)=[O:3]>>CC(=N)[C:2](C)([N:1]1CC=NSC1)[OH:3]
broken N1-H4; formed N1-C2, H4-O3
reaction energy -7.2 ± 0.8 kcal/mol

C1NC[CH:1]=NS1.CC(C(C)=[O:3])=[NH:2]>>C/C(=C(\C)[OH:3])[NH:2][C:1]1=NSCNC1
broken C1-H4, N2-H5; formed C1-N2, H4-N2, O3-H5
reaction energy -16.4 ± 0.8 kcal/mol

C1=NSC[NH:1]C1.CC(=O)[C:3](=N)[CH3:2]>>CC(=O)[C:3](=N)[N:1]1CC=NSC1.[CH4:2]
broken N1-H4, C2-C3; formed N1-C3, H4-C2
reaction energy -2.2 ± 0.8 kcal/mol

Br/[CH:1]=C\C1=[CH:2]C1.PN1OC1=[C:3]=[S:4]>>PN1O/C1=[C:3]1\[C@H:1](Br)C=C2C[C@H:2]2[S:4]1
formed C1-C3, C2-S4
reaction energy -63.5 ± 0.8 kcal/mol

CCC[N:1]1C(=[S:2])[CH:3]1C=N>>CCC/[N:1]=C1\[S:2][CH:3]1C=N
broken N1-C3; formed S2-C3
reaction energy -11.4 ± 0.6 kcal/mol

CCC[N:1]1C(=[S:2])[CH:3]1C=[NH:4]>>CCC/[N:1]=c1\[s:2][nH:4]c[cH:3]1
broken N1-C3; formed S2-N4
reaction energy -28.7 ± 0.6 kcal/mol

CCC[N:1]1C(=[S:2])[CH:3]1C=[NH:4]>>CCC/[N:1]=c1/[s:2][nH:4]c[cH:3]1
broken N1-C3; formed S2-N4
reaction energy -24.9 ± 0.6 kcal/mol

CC[CH2:1][N:2]1C(=S)[CH:3]1C=[NH:4]>>CC/[CH:1]=[N:2]\C(=S)/[CH:3]=C/[NH2:4]
broken C1-H5, N2-C3; formed N4-H5
reaction energy -28.1 ± 0.6 kcal/mol

CC[CH2:1][N:2]1C(=S)[CH:3]1C=[NH:4]>>CC/[CH:1]=[N:2]/C(=S)/[CH:3]=C/[NH2:4]
broken C1-H5, N2-C3; formed N4-H5
reaction energy -29.4 ± 0.6 kcal/mol

CC[CH2:1][N:2]1C(C=N)[C:3]1=S>>CC/[CH:1]=[N:2]/C(C=N)[CH:3]=S
broken C1-H4, N2-C3; formed C3-H4
reaction energy -10.1 ± 0.6 kcal/mol

O=C(C=S)[CH:1]1N[N:2]1S>>[O-]/C(C=S)=[CH:1]\[NH+]=[N:2]\S
broken C1-N2
reaction energy -8.8 ± 0.6 kcal/mol

O=C(C=S)C1[NH:1][N:2]1[SH:3]>>O=C(C=S)C([NH2:1])[N:2]=[S:3]
broken N1-N2, S3-H4; formed N1-H4
reaction energy -19.8 ± 2.1 kcal/mol

O=C(C=S)C1[NH:1][N:2]1[SH:3]>>O=C(C=S)C1[N:1]=[N:2]1.[SH2:3]
broken N1-H4, N2-S3; formed S3-H4
reaction energy 0.9 ± 0.6 kcal/mol

CSC(CO[P:2](O)(O)=[O:3])[OH:1]>>CSC1CO[P:2](O)(O)([OH:3])[O:1]1
broken O1-H4; formed O1-P2, O3-H4
reaction energy 9.1 ± 0.7 kcal/mol

C[S:3][CH:2](COP(=O)(O)O)[OH:1]>>C[SH:3].O=P(O)(O)OC[CH:2]=[O:1]
broken O1-H4, C2-S3; formed S3-H4
reaction energy 17.8 ± 0.7 kcal/mol

CS[CH:1](O)[CH2:2][O:3]P(O)(O)=[O:4]>>CS[C:1](O)=[CH2:2].OP(O)(=[O:3])[OH:4]
broken C1-H5, C2-O3; formed O4-H5
reaction energy 16.2 ± 0.7 kcal/mol

CS[CH:1](O)CO[P:2](O)(O)=[O:3]>>CS[C:1]1(O)CO[P:2]1(O)(O)[OH:3]
broken C1-H4; formed C1-P2, O3-H4
reaction energy 37.2 ± 0.7 kcal/mol

OC(COP(O)(=[O:1])[OH:2])[S:3][CH3:4]>>OC(COP(O)([O:1][CH3:4])=[O:2])[SH:3]
broken O2-H5, S3-C4; formed O1-C4, S3-H5
reaction energy 13.1 ± 0.7 kcal/mol

C=CC(C)CN(C[C:2](=O)[NH2:3])[NH2:1]>>C=CC(C)CN1C[C:2](=O)[NH:1]1.[NH3:3]
broken N1-H4, C2-N3; formed N1-C2, N3-H4
reaction energy 25.9 ± 0.8 kcal/mol

C=CC(C)CN(N)[CH2:1][C:2](=O)[NH2:3]>>C=CC(C)CN(N)[CH:1]=[C:2]=O.[NH3:3]
broken C1-H4, C2-N3; formed N3-H4
reaction energy 46.1 ± 0.8 kcal/mol